Computed reactions and their energies (gas phase, no zero-point energy; reactants and products apart; machine-learned potential)

From BO.FC(F)(F)C1CO1
- BOCC(O)C(F)(F)F: reaction energy -115 ± 3 kJ/mol
- CC(OBO)C(F)(F)F: reaction energy -341 ± 3 kJ/mol
- OBOCCC(F)(F)F: reaction energy -335 ± 3 kJ/mol
- OB[C@H]1O[C@H]1C(F)(F)F.[H][H]: reaction energy 11 ± 3 kJ/mol
- OBC1(C(F)(F)F)CO1.[H][H]: reaction energy -4 ± 3 kJ/mol
- FC1(F)CCO1.OBF: reaction energy -258 ± 3 kJ/mol


From C1CC1C1CO1.CN=[N+]=[N-]
- C/N=N/N=C/C1CC1.C=O: reaction energy -24 ± 3 kJ/mol
- C/N=N/N1CC[C@H]1[C@@H]1CO1: reaction energy -53 ± 3 kJ/mol
- CN1C[C@H]([C@@H]2CO2)CN=N1: reaction energy -110 ± 3 kJ/mol


From CCO.[SiH3]C1CO1
- CCO[SiH2]C1CO1.[H][H]: reaction energy -83 ± 2 kJ/mol
- C1CO1.CCO[SiH3]: reaction energy -100 ± 2 kJ/mol
- CCOC([SiH3])CO: reaction energy -117 ± 2 kJ/mol


From BO.c1ccc(CC2CO2)cc1
- OBOCCCc1ccccc1: reaction energy -317 ± 4 kJ/mol
- OB[C@H]1C=C(C[C@H]2CO2)C=CC1: reaction energy 12 ± 4 kJ/mol
- CC(Cc1ccccc1)OBO: reaction energy -332 ± 4 kJ/mol
- OB[C@@H]1C=C[C@@H](C[C@H]2CO2)C=C1: reaction energy 11 ± 4 kJ/mol
- BO[C@H]1C=CC=C(C[C@@H]2CO2)C1: reaction energy 80 ± 4 kJ/mol


From CC1=NCC1([SiH3])Cl
- C=N/C(C)=C(\[SiH3])Cl: reaction energy -14 ± 2 kJ/mol
- C=C([SiH3])Cl.CC#N: reaction energy -10 ± 2 kJ/mol
- CC1=NC1([SiH3])CCl: reaction energy 54 ± 2 kJ/mol
- CC1=[NH+]CC1([SiH2-])Cl: reaction energy 155 ± 2 kJ/mol
- CC1=NCC1=[SiH2].Cl: reaction energy 145 ± 2 kJ/mol
- C=C1NCC1([SiH3])Cl: reaction energy 28 ± 2 kJ/mol


From C/C(=C\S)C(C)P
- C[C@@H](C=S)[C@H](C)P: reaction energy 9 ± 2 kJ/mol
- C=C(C=S)C(C)P.[H][H]: reaction energy 134 ± 2 kJ/mol
- C/C=C(\C)C=S.P: reaction energy 73 ± 2 kJ/mol
- C/C(P)=C(/C)C=S.[H][H]: reaction energy 126 ± 2 kJ/mol


From BO.FC(F)C1CO1
- CC(OBO)C(F)F: reaction energy -336 ± 2 kJ/mol
- OBOCCC(F)F: reaction energy -334 ± 2 kJ/mol
- OB[C@H]1O[C@@H]1C(F)F.[H][H]: reaction energy 10 ± 2 kJ/mol
- COC(BO)C(F)F: reaction energy -149 ± 2 kJ/mol
- BOCC(O)C(F)F: reaction energy -115 ± 2 kJ/mol
- FC1CCO1.OBF: reaction energy -248 ± 2 kJ/mol
- FCC1CO1.OBF: reaction energy -200 ± 2 kJ/mol


From C/C(C=O)=C/O.N#CCC(CF)C1=NS1
- CC(C=O)(C=O)C(=N)CC(CF)C1=NS1: reaction energy -2 ± 4 kJ/mol
- C/C(=C/O)[C@H](O)N=C=C[C@@H](CF)C1=NS1: reaction energy 91 ± 4 kJ/mol
- C/C(=C/O)[C@H](O)[C@H](C#N)[C@@H](CF)C1=NS1: reaction energy -11 ± 4 kJ/mol
- C/C(C=O)=C/OC1=NS1.N#CCCCF: reaction energy 70 ± 4 kJ/mol